Isomers, calculated energies in kcal/mol (gas phase, electronic energies; best shapes found; from a machine-learned potential, ±0.6 kcal/mol)

CC=C=CC(=S)/N=C\C  0
C=C/N=C(/S)C=C=CC  7
CC=C=C1C(S)=NC1C  11
CC=C=C=C(S)/N=C\C  18
CC=C=C1S/C1=N\CC  20

---

N=C1OCN2CC12  0
N=C=CC/N=C/O  5
N#CC1CN1CO  6
N=C=CC/N=C\O  7
N=C=C1CN1CO  44

---

CCC(Br)C(C)(C)C  0
CCC(C)C(C)(C)Br  0
CC(Br)CC(C)(C)C  1
CC(CBr)C(C)(C)C  2

---

CC(C)=C1CCC(Br)C1=O  0
CC#CCCC(Br)C(C)=O  29
CC1=C=CC[C@H](Br)[C@@]1(C)O  49
CC1=C=CC[C@H](Br)[C@]1(C)O  49

---

C=CC1(C)NCC(=C)N1C  0
C=C/C(C)=N/C/C(C)=N/C  5
C=C1CN2[C@H](C)[C@]2(C)N1C  7

---

COC(C)/C(C(C)=O)=C(/F)Cl  0
CO[C@H]1C[C@@]1(C(C)=O)[C@H](F)Cl  2
CO[C@H](C)[C@]1([C@@H](F)Cl)CC1=O  21

---

CCC(Br)CCl  0
CC(CCl)CBr  0
CCCC(Cl)Br  4

---

C1#CC2CC=C2O[SiH2]O1  0
O=C=C/C=C\C#CO[SiH3]  7
O=C=C/C=C/C#CO[SiH3]  9
O=C1C=CC1C#CO[SiH3]  16
OC1=CC=C1C#CO[SiH3]  57
[SiH3]OC#CC1=C[C@H]2O[C@@H]12  57

---

N[C@H]1CO[C@@H](N[N+](=O)[O-])C1  0
N[C@H]1CO[C@@H](/N=[N+](\[O-])O)C1  13
N=[N+]([O-])O[C@H]1C[C@@H](N)CO1  15
N=[N+]([O-])OCC(N)CC=O  19

---

CS[C@]1(Br)CC[C@@H]1C  0
C=CCCC(Br)SC  1
C=CCC(CBr)SC  1